Computed reactant, transition state and product (electronic energies, gas phase; from a machine-learned potential, ±2 kJ/mol)

CNC1=NC1(F)Cl → CNC1(Cl)N=C1F ([1,3] shift of a group)

Reactant (Å):
C -1.226 1.277 0.230
N -0.173 0.366 0.649
C 0.335 -0.514 -0.201
N 0.155 -0.993 -1.386
C 1.231 -1.527 -0.591
F 1.121 -2.795 -0.130
Cl 2.901 -1.242 -1.047
H -1.875 0.757 -0.470
H -1.809 1.570 1.097
H -0.821 2.163 -0.255
H 0.342 0.551 1.489

Transition state (Å), 163 kJ/mol above it:
C -0.946 1.368 0.101
N -0.231 0.230 0.678
C 0.151 -0.743 -0.088
N -0.260 -1.404 -1.258
C 0.626 -1.942 -0.476
F 1.240 -3.040 -0.313
Cl 2.562 -0.192 -0.572
H -1.599 1.001 -0.685
H -1.540 1.837 0.877
H -0.232 2.076 -0.315
H 0.407 0.419 1.438

Product (Å), at 63 kJ/mol:
C -0.815 1.321 0.180
N -0.222 0.075 0.658
C 0.568 -0.591 -0.284
N -0.158 -1.464 -1.349
C 0.551 -1.990 -0.470
F 0.957 -3.167 -0.100
Cl 1.957 0.324 -0.943
H -1.450 1.097 -0.674
H -1.434 1.733 0.971
H -0.070 2.062 -0.119
H 0.295 0.212 1.515

Changing bonds at start, saddle and product (Å; atoms numbered as listed): C5–Cl7 1.75, 2.61, 2.75; C3–Cl7 2.80, 2.52, 1.79


C=C=NC(=N)C(=C)C → C=C(C)C#N.CC#N

Reactant (Å):
C -2.102 -1.077 -2.152
C -1.343 -0.217 -1.518
N -0.705 0.635 -0.921
C 0.664 0.480 -0.542
N 1.625 0.543 -1.368
C 0.870 0.328 0.923
C 2.117 0.242 1.394
C -0.341 0.267 1.805
H -2.112 -1.094 -3.229
H -2.704 -1.775 -1.593
H 1.278 0.669 -2.315
H 2.962 0.290 0.723
H 2.298 0.125 2.453
H -0.959 1.155 1.687
H -0.966 -0.591 1.557
H -0.041 0.183 2.846

Transition state (Å), 99 kJ/mol above it:
C -1.304 -0.972 -2.634
C -1.575 -0.898 -1.298
N -1.388 -0.655 -0.151
C 0.444 0.104 -0.325
N 0.864 0.143 -1.450
C 0.804 0.399 1.055
C 2.049 0.093 1.437
C -0.223 1.017 1.949
H -1.812 -0.275 -3.288
H -1.090 -1.949 -3.047
H 0.107 -0.303 -2.208
H 2.751 -0.360 0.753
H 2.372 0.294 2.448
H -0.654 1.905 1.487
H -1.037 0.320 2.128
H 0.235 1.300 2.893

Product (Å), at -123 kJ/mol:
C -1.761 -1.134 -2.507
C -1.976 -1.029 -1.070
N -2.137 -0.940 0.071
C 1.196 0.424 -0.405
N 1.070 0.306 -1.550
C 1.322 0.592 1.019
C 2.487 0.286 1.599
C 0.112 1.105 1.740
H -2.529 -0.576 -3.036
H -1.807 -2.176 -2.811
H -0.783 -0.725 -2.746
H 3.322 -0.084 1.027
H 2.607 0.403 2.667
H -0.174 2.083 1.356
H -0.733 0.434 1.593
H 0.326 1.193 2.803

Bond lengths, start to saddle to product (Å; atoms in order): N3–C4 1.43, 1.99, 3.63; N5–H11 1.02, 1.16, 2.43; C1–H11 3.81, 1.62, 1.09


N[C@@]12C[C@@H]1ON2 → C=C/C(N)=[NH+]\[O-]

Reactant (Å):
N -0.695 1.489 0.318
C -0.164 0.269 -0.125
C 1.033 -0.419 0.454
C -0.221 -1.206 0.176
O -0.295 -1.517 -1.207
N -0.360 -0.070 -1.538
H -0.292 1.805 1.185
H -1.702 1.490 0.366
H 1.917 -0.599 -0.145
H 1.200 -0.216 1.504
H -0.757 -1.830 0.873
H 0.480 0.125 -2.085

Transition state (Å), 167 kJ/mol above it:
N -0.795 1.401 0.456
C -0.398 0.317 -0.254
C 0.961 -0.929 0.793
C -0.257 -1.103 0.075
O -0.018 -1.210 -1.542
N -0.316 0.174 -1.606
H -0.348 2.278 0.241
H -0.899 1.234 1.443
H 1.772 -1.637 0.701
H 1.106 -0.055 1.405
H -1.029 -1.864 0.193
H 0.363 0.717 -2.129

Product (Å), at -131 kJ/mol:
N -0.311 1.482 0.033
C -0.225 0.166 -0.474
C 0.811 -0.922 1.460
C 0.302 -0.980 0.219
O -0.732 -1.016 -2.408
N -0.687 0.031 -1.703
H 0.601 1.852 0.264
H -0.880 1.519 0.870
H 1.194 -1.807 1.942
H 0.852 0.007 2.012
H 0.263 -1.909 -0.334
H -1.046 0.900 -2.105

Bond lengths, start to saddle to product (Å; atoms in order): C2–C3 1.50, 2.12, 2.45; C4–O5 1.42, 1.64, 2.82